[1,2] shift of a group, calculated (gas phase, no zero-point energy; closed-shell steps only)

barrier, reaction energy in kJ/mol
C=CCC(C)SNOC → C=CCC(C)S(=N)OC: 183 ± 9, -54 ± 3
CCC1=NCNSC1N → CCC1=NC[NH+]([S-])C1N: 227 ± 3, 34 ± 3
COC1C(=O)ONN1C → COC1C(=O)[NH+]([O-])N1C: 210 ± 3, 172 ± 3
C=CCC(C)SNOC → C=CCC(C)S[NH+](C)[O-]: 327 ± 3, 49 ± 3
NS[C@H]1CC[C@H](N)O1 → N[C@H]1CC[C@H]([NH2+][S-])O1: 252 ± 2, 63 ± 2
C[C@]1(P)C(=N)C[C@@]1(O)Cl → C[C@]1(P)N[C]C[C@@]1(O)Cl: 302 ± 9, 88 ± 3
C=NOP(C=S)C(C)N → C=NP(=O)(C=S)C(C)N: 123 ± 9, -235 ± 3
CC12CCC(=CO1)OC2 → C[C@]12CC[C@H]([C]OC1)O2: 83 ± 2, -29 ± 2
CC(N)C(=O)N=O → CC(N)[N+]([O-])=C=O: 129 ± 9, 53 ± 9
C[C@H]1CN[C@](S)(N=O)O1 → CC1C[NH+]=C(N([O-])S)O1: 111 ± 3, 28 ± 3